Isomers, calculated energies in kcal/mol (electronic energies, gas phase; best shapes found; from a machine-learned potential, ±0.5 kcal/mol)

C/C(=N/C[SiH3])OC=O  0
C/C(C[SiH3])=N\OC=O  22
C=C(C[SiH3])N1OC1O  54

O=C=C1CCN(O)C1  0
CCC1=C(O)C1N=O  45
OC1=C2CCN(O)C12  51
[O-]C1=C2CC[NH+](O)C12  61

O=C(F)C=P  0
O=C1PC1F  35
F/C=C1\OP1  36
FC1OC1=P  40

CCC(C)=[NH2+]  0
C=C([NH3+])CC  19
CC1(C)C[NH2+]1  19
C[C@H]1[NH2+][C@H]1C  20
CC1([NH3+])CC1  22